Isomers, calculated energies in kJ/mol (gas phase, electronic energies; best shapes found; from a machine-learned potential, ±2 kJ/mol)

S=C1CCCC1CBr  0
CCC(C=C=S)CBr  90
CCC(=C=CS)CBr  133
CC[C@H]1/C(=C/S)[C@@H]1Br  160
CCC(CBr)C1=CS1  199